[R]C1C=CC2=CC=CC21 (ring closure (ring of 4)): calculated barriers for 5 substituents R (gas phase, electronic energies; closed-shell steps only; lowest routes found; machine-learned potential, ±0.03 eV)

R = methylthio: CS[C@@H]1C=CC2=CC=C[C@H]21 → CS[C@@H]1[C@@H]2C=C3C=C[C@@H]2[C@H]31

barrier, reaction energy (eV)
- methylthio  3.09  3.05
- chloro  3.01  2.98
- methoxymethyl  3.08  3.03
- mercapto  3.06  3.03
- dihydroxyboryl  3.17  3.12